[1,4] hydrogen shift, calculated barrier and reaction energy (gas phase, electronic energies; closed-shell steps only)

(barrier, reaction energy; kJ/mol)
C=C(CO)N(C)NC → CN/[N+](C)=C(/C)C[O-]: 205 ± 2, 182 ± 2
CSCCCC=[N+]=[N-] → CSCC/C=C\N=N: 231 ± 2, 9 ± 2
CC(=O)OCCCN=[N+]=[N-] → CC(=O)OCC/C=N/N=N: 246 ± 3, 43 ± 3
[N-]=[N+]=NCCCC1CC1 → N=N/N=C/CCC1CC1: 247 ± 3, 42 ± 3
[N-]=[N+]=NCCCBr → N=N/N=C/CCBr: 250 ± 2, 48 ± 2
C=C=C1CC(Cl)CO1 → C=C[C-]1CC(Cl)C=[O+]1: 324 ± 2, 78 ± 9